Lowest calculated barriers found (gas phase, electronic energies; reactants and products apart; closed-shell steps only; machine-learned potential, ±3 kJ/mol)

From C#CCC1CS1.NN/C=C1/CN1
* C=C(C[C@@H]1CS1)[C@@H](NN)C1=NC1, ΔE -168 kJ/mol, activation energy 116 kJ/mol  (addition)
* N[NH+]1C=C(CC2CS2)C2([CH-]1)CN2, ΔE -25 kJ/mol, activation energy 120 kJ/mol  ([3+2] cycloaddition)
* C=C(C[C@@H]1CS1)[C@]1(/C=N\N)CN1, ΔE -250 kJ/mol, activation energy 139 kJ/mol  (addition)


From CCNO/C(=C\Cl)C(C)F
* CC(F)C(=O)CCl.CC=N, ΔE -136 kJ/mol, activation energy 103 kJ/mol
* C[C@@H](N)O/C(=C\Cl)[C@@H](C)F, ΔE -170 kJ/mol, activation energy 248 kJ/mol
* C=C/C(=C/Cl)ONCC.F, ΔE 57 kJ/mol, activation energy 263 kJ/mol  (loss of hydrogen fluoride)
* CNCO/C(=C\Cl)C(C)F, ΔE -111 kJ/mol, activation energy 291 kJ/mol


From COC1NC(=O)O1
* COC=N.O=C=O, ΔE -70 kJ/mol, activation energy 98 kJ/mol  (retro-[2+2] cycloaddition)
* COC=O.N=C=O, ΔE -27 kJ/mol, activation energy 121 kJ/mol  (retro-[2+2] cycloaddition)


From CC(=S)OC(=O)C#N
* C=C=S.N#CC(=O)O, ΔE 76 kJ/mol, activation energy 151 kJ/mol
* CC(=O)SN=C=C=O, ΔE 162 kJ/mol, activation energy 208 kJ/mol  ([3,3] sigmatropic shift)
* C=C(S)OC(=O)C#N, ΔE 31 kJ/mol, activation energy 261 kJ/mol  ([1,3] hydrogen shift)
* C=C1OC(=O)C(=N)S1, ΔE -27 kJ/mol, activation energy 288 kJ/mol


From C=C(C)[C@@]1(PC)CO[C@@H]1C
* C=C(C)C(=C)PC.CC=O, ΔE 11 kJ/mol, activation energy 251 kJ/mol  (retro-[2+2] cycloaddition)
* C=C(C)/C(=C/C)PC.C=O, ΔE 46 kJ/mol, activation energy 268 kJ/mol  (retro-[2+2] cycloaddition)


From C#CC1CCC2=C(C2)NC1
* C#CC1CCC(=C)[C]NC1, ΔE -9 kJ/mol, activation energy 104 kJ/mol  (ring opening)
* C=C=CCCC1=C(N=C)C1, ΔE 61 kJ/mol, activation energy 249 kJ/mol
* C#CC1CCC(=C)C=NC1, ΔE -143 kJ/mol, activation energy 300 kJ/mol
* C#CC1CCC(C)=C=NC1, ΔE -62 kJ/mol, activation energy 342 kJ/mol